Addition, calculated (electronic energies, gas phase; relative to separate molecules; closed-shell steps only; from a machine-learned potential)

(reaction energy, barrier; kJ/mol)
CC(=O)CC1CS1.NN>>C[C@](O)(C[C@@H]1CS1)NN  -58 ± 3  120 ± 3
N#Cc1ccc(C2CS2)cc1.O=[O+][O-]>>N#Cc1ccc(C2CS2)c(OOO)c1  -181 ± 4  150 ± 9
C1N=NCOO1.C=NOC1CC1>>C1=NN(CNOC2CC2)COO1  -83 ± 4  156 ± 4
C=C(Cl)C(C)F.CC/C=C(/C)Br>>C/C=C/[C@](C)(Br)[C@](C)(Cl)[C@@H](C)F  -85 ± 4  166 ± 4
C=CC=C.NC(=O)C1CS1>>C=C[C@H](C)OC(=N)[C@@H]1CS1  -3 ± 3  185 ± 3
C1=CCC=C1.c1cc(C2CS2)ccn1>>C1=CC([C@H]2C=C([C@@H]3CS3)CC=N2)C=C1  +33 ± 4  209 ± 4
C#CC1CS1.c1ccncc1>>C(#C[C@@H]1C=CCC=N1)[C@H]1CS1  +38 ± 3  209 ± 4
C=CCC1CS1.CCO>>CCO[C@H](C)C[C@H]1CS1  -85 ± 3  226 ± 3
C=CC=C.NCC1CS1>>C=C[C@H](C)NC[C@H]1CS1  -67 ± 3  238 ± 3
CS(=O)(=O)C1CS1.N>>CS(N)(=O)(O)C1CS1  +218 ± 3  242 ± 3